Loss of methanethiol, calculated (gas phase, electronic energies; closed-shell steps only)

(barrier; kcal/mol)
CSC1(O)CCN1C | CN1CCC1=O.CS | 27.9 ± 0.6
CSC(O)C(C)=C=O | CC(=C=O)C=O.CS | 41.0 ± 0.6
CSC(O)(F)C(=S)C(C)=O | CC(=O)C(=S)C(=O)F.CS | 45.3 ± 0.7
C=C(Br)CN(CBr)SC | C=C(Br)C/N=C\Br.CS | 65.3 ± 2.1
C=CCC(C)NCSC | C=CCC(C)N=C.CS | 73.7 ± 0.6
CS[C@@]12CC[C@@H]1SC2 | C1=C2CCC2S1.CS | 82.4 ± 0.6
C[SiH2]C(C)(CS)NCF | CS.C[SiH2]/C(C)=N\CF | 103.6 ± 0.6